Calculated reactions, lowest barriers found (gas phase, electronic energies; reactants and products apart; closed-shell steps only; machine-learned potential)

Start: CC(C)CC(O)C(C)C

| product | barrier (kJ/mol) | reaction energy (kJ/mol) |
|---|---|---|
| CC(C)/C=C/C(C)C.O | 291 ± 2 | 52 ± 2 |
| CC(C)CC=O.CCC | 369 ± 2 | 57 ± 2 |
| C.C=CC.CC(C)C=O | 401 ± 2 | 144 ± 2 |

Start: C=C(C)C1(C)C=CNO1

| product | barrier (kJ/mol) | reaction energy (kJ/mol) |
|---|---|---|
| C=C(C)/C(C)=C/C=[NH+]\[O-] | 131 ± 3 | -7 ± 3 |
| C=CC.Cc1ccno1 | 212 ± 3 | -51 ± 3 |
| C=C(C)C1(C)C[C]NO1 | 245 ± 3 | 78 ± 3 |
| C.C=C(C)c1ccno1 | 256 ± 3 | -77 ± 3 |
| C=C=C.CC1=CCNO1 | 323 ± 3 | 147 ± 3 |

Start: C=C(CC)C1(CON)CC1

| product | barrier (kJ/mol) | reaction energy (kJ/mol) |
|---|---|---|
| C=O.CCC(CN)=C1CC1 | 263 ± 9 | -21 ± 3 |

Start: BrCC1CPO1.CC(=O)N1NN1N=S

| product | barrier (kJ/mol) | reaction energy (kJ/mol) |
|---|---|---|
| CC(=O)N1NN1POC(CBr)CN=S | 239 ± 9 | -142 ± 4 |

Start: C=C(C)C(N)CCCC

| product | barrier (kJ/mol) | reaction energy (kJ/mol) |
|---|---|---|
| C=C(C)/C=C/CCC.N | 307 ± 3 | 38 ± 3 |
| C=CC.CCCCC=N | 330 ± 9 | 81 ± 3 |
| CC[C@H]1C[C@@H](C)[C@@H](N)C1 | 451 ± 3 | -68 ± 3 |

Start: C=C1O[C@@]2(O)CC[C@@]12C

| product | barrier (kJ/mol) | reaction energy (kJ/mol) |
|---|---|---|
| C=C(O)C1(C)CCC1=O | 164 ± 2 | -65 ± 2 |
| CC(=O)C1(C)CCC1=O | 172 ± 2 | -114 ± 2 |
| C=C1OC(=O)CCC1C | 279 ± 2 | -164 ± 2 |